Computed reactions and their energies (gas phase, electronic energies; reactants and products apart)

Reactant: CS.N#CC1=CC(=O)OC1=O
Product: CSC(C(=O)O)C(=C=O)C#N
Reaction energy: -9 ± 3 kJ/mol

Reactant: CS.N#CC1=CC(=O)OC1=O
Product: CSC1(O)OC(=O)C=C1C#N
Reaction energy: -33 ± 3 kJ/mol

Reactant: CS.N#CC1=CC(=O)OC1=O
Product: CSC(=O)/C(C#N)=C\C(=O)O
Reaction energy: -45 ± 3 kJ/mol

Reactant: CS.N#CC1=CC(=O)OC1=O
Product: CSC(=N)C1=CC(=O)OC1=O
Reaction energy: -58 ± 3 kJ/mol


Reactant: CC(C)(C)C1=CC(=O)OC1=O.CS
Product: CSC(=O)/C=C(\C(=O)O)C(C)(C)C
Reaction energy: -23 ± 4 kJ/mol

Reactant: CC(C)(C)C1=CC(=O)OC1=O.CS
Product: CSC1(O)OC(=O)C=C1C(C)(C)C
Reaction energy: -10 ± 4 kJ/mol

Reactant: CC(C)(C)C1=CC(=O)OC1=O.CS
Product: CS[C@@H]1C(=O)OC(=O)[C@H]1C(C)(C)C
Reaction energy: -76 ± 4 kJ/mol


Reactant: C#CCC1=CC(=O)OC1=O.CS
Product: C#CC/C(=C/C(=O)SC)C(=O)O
Reaction energy: -29 ± 4 kJ/mol

Reactant: C#CCC1=CC(=O)OC1=O.CS
Product: C#CC/C(=C/C(=O)O)C(=O)SC
Reaction energy: -31 ± 4 kJ/mol

Reactant: C#CCC1=CC(=O)OC1=O.CS
Product: C=C(CC1=CC(=O)OC1=O)SC
Reaction energy: -163 ± 4 kJ/mol


Reactant: CO.O=CC1=CC(=O)OC1=O
Product: COC(=O)/C(C=O)=C\C(=O)O
Reaction energy: -69 ± 2 kJ/mol

Reactant: CO.O=CC1=CC(=O)OC1=O
Product: O=C1OC(=O)C(CO)/C1=C\O
Reaction energy: -129 ± 2 kJ/mol

Reactant: CO.O=CC1=CC(=O)OC1=O
Product: C=O.O=CC1=C(O)OC(=O)C1
Reaction energy: -1 ± 2 kJ/mol

Reactant: CO.O=CC1=CC(=O)OC1=O
Product: COC1(C=O)CC(=O)OC1=O
Reaction energy: -56 ± 2 kJ/mol

Reactant: CO.O=CC1=CC(=O)OC1=O
Product: COC1C(=O)OC(O)=C1C=O
Reaction energy: -32 ± 2 kJ/mol


Reactant: CO.O=C1C=CC(=O)O1
Product: COC(=O)/C=C\C(=O)O
Reaction energy: -68 ± 2 kJ/mol

Reactant: CO.O=C1C=CC(=O)O1
Product: COC1(O)C=CC(=O)O1
Reaction energy: -29 ± 2 kJ/mol

Reactant: CO.O=C1C=CC(=O)O1
Product: COC1CC(=O)OC1=O
Reaction energy: -59 ± 2 kJ/mol

Reactant: CO.O=C1C=CC(=O)O1
Product: O=C1CC(CO)C(=O)O1
Reaction energy: -117 ± 2 kJ/mol

Reactant: CO.O=C1C=CC(=O)O1
Product: COC1C=C(O)OC1=O
Reaction energy: 31 ± 2 kJ/mol


Reactant: CO.COCC1=CC(=O)OC1=O
Product: COCC1=CC(=O)OC1(O)OC
Reaction energy: -29 ± 2 kJ/mol

Reactant: CO.COCC1=CC(=O)OC1=O
Product: COC/C=C/C(=O)OC(=O)OC
Reaction energy: -21 ± 2 kJ/mol


Reactant: CO.O=C1C=C(Br)C(=O)O1
Product: COC(=O)/C=C(/Br)C(=O)O
Reaction energy: -60 ± 3 kJ/mol

Reactant: CO.O=C1C=C(Br)C(=O)O1
Product: COC(=O)/C(Br)=C\C(=O)O
Reaction energy: -63 ± 3 kJ/mol

Reactant: CO.O=C1C=C(Br)C(=O)O1
Product: COC1(O)OC(=O)C=C1Br
Reaction energy: -37 ± 3 kJ/mol

Reactant: CO.O=C1C=C(Br)C(=O)O1
Product: COC1(O)C=C(Br)C(=O)O1
Reaction energy: -30 ± 3 kJ/mol

Reactant: CO.O=C1C=C(Br)C(=O)O1
Product: COC1(Br)CC(=O)OC1=O
Reaction energy: -77 ± 3 kJ/mol

Reactant: CO.O=C1C=C(Br)C(=O)O1
Product: CO[C@@H]1C(=O)OC(=O)[C@H]1Br
Reaction energy: -51 ± 3 kJ/mol

Reactant: CO.O=C1C=C(Br)C(=O)O1
Product: C[C@@]1(Br)C(=O)OC(=O)[C@H]1O
Reaction energy: -111 ± 3 kJ/mol


Reactant: CN=[N+]=[N-].O=C1C=C(c2ccco2)C(=O)O1
Product: CN1N=N[C@@H]2C(=O)OC(=O)[C@@]21c1ccco1
Reaction energy: -64 ± 5 kJ/mol

Reactant: CN=[N+]=[N-].O=C1C=C(c2ccco2)C(=O)O1
Product: CN1N=N[C@@]2(C3=CC(=O)OC3=O)OC=C[C@@H]12
Reaction energy: -28 ± 5 kJ/mol